Loss of ethane, calculated barrier and reaction energy (gas phase, no zero-point energy; products apart; closed-shell steps only)

barrier, reaction energy in kJ/mol
CC[C@H]1C=C(N)[C@H](C)O1 | CC.Cc1occc1N | 306 ± 3 | 35 ± 3
CC[C@H]1C=CC[C@H]1C | CC.CC1C=CC=C1 | 331 ± 1 | 76 ± 1
CC/C(O)=C(/C)CO | CC.CC(=C=O)CO | 381 ± 1 | 75 ± 1
C=CNC(C)(N)CC | C=CNC(C)=N.CC | 387 ± 2 | 29 ± 2
CC/C(O)=C(\C)C(N)SNC | CC.CNSC(N)C(C)=C=O | 398 ± 3 | 96 ± 3
CCC(C)(N)B(C)O | CB(O)C(C)=N.CC | 431 ± 2 | 46 ± 2